Isomers, calculated energies in kJ/mol (gas phase, no zero-point energy; best shapes found; from a machine-learned potential, ±3 kJ/mol)

CN=C=C(Cl)CC(C)=C=O < C=C(Cl)/C(=N\C)OC#CC < C=N/C(OC#CC)=C(\C)Cl
0, 99, 105